Easiest reactions found, calculated (electronic energies, gas phase; products apart; machine-learned potential)

reaction, barrier, reaction energy (kJ/mol)
CSC(=O)C(=O)C#N >> C=[S+]/C(O)=C(\[O-])C#N  212 ± 2  +176 ± 2
CSC(=O)C(=O)C#N >> C=S.N#CC(O)=C=O  249 ± 2  +220 ± 2
CSC(=O)C(=O)C#N >> N=C1CSC(=O)C1=O  345 ± 9  -25 ± 2
CSC(=O)C(=O)C#N >> [CH2-][SH+]C(=O)C(=O)C#N  414 ± 3  +297 ± 2